Loss of fluoromethane: 5 computed examples (gas phase, electronic energies; products apart; closed-shell steps only; ±0.7 kcal/mol)

(reaction energy, barrier; kcal/mol)
CC(=O)OC[O+](C)[B-](F)(F)F>>CC(=O)OCOB(F)F.CF  19  66
CCC(C)(C)C1(F)[BH2-][S+]1C>>CCC(C)(C)C1=[S+][BH2-]1.CF  24  78
CC(C)=C(C)P(C)CF>>C=C(C)/C(C)=P/C.CF  22  71
CN1CCSC1(C)F>>CC1=NCCS1.CF  13  82
CCCC/N=C(\CCF)SC>>C=C(/N=C/CCC)SC.CF  27  87